Calculated reactions, lowest barriers found (gas phase, electronic energies; products apart, ions in contact; closed-shell steps only; from a machine-learned potential)

Start: CC(=O)CC(=O)CC(=O)C(C)C

| product | barrier (kcal/mol) | reaction energy (kcal/mol) | kind |
|---|---|---|---|
| C=C(O)CC(=O)C(C)C.C=C=O | 58 ± 1 | +36 ± 1 | loss of ketene |
| C/C(O)=C\C(=O)CC(=O)C(C)C | 58 ± 1 | +5 ± 1 | [1,3] hydrogen shift |
| CC(=O)CC1=CC(O)(C(C)C)O1 | 60 ± 1 | +29 ± 1 |  |
| CC(=O)C/C(O)=C\C(=O)C(C)C | 62 ± 1 | +3 ± 1 | [1,3] hydrogen shift |
| CC(=O)C/C(O)=C/C(=O)C(C)C | 65 ± 1 | -3 ± 1 | [1,3] hydrogen shift |
| C=C(O)CC(=O)CC(=O)C(C)C | 72 ± 1 | +8 ± 1 | [1,3] hydrogen shift |
| CC(=O)C(C)C.CC(=O)C=C=O | 86 ± 1 | +21 ± 1 |  |

Start: COC/[NH+]=C\[Si](C)(C)C

| product | barrier (kcal/mol) | reaction energy (kcal/mol) | kind |
|---|---|---|---|
| C[OH+]C/N=C\[Si](C)(C)C | 36 ± 1 | +29 ± 1 | [1,3] hydrogen shift |
| CC.C[Si]1(C)C=[NH+]CO1 | 84 ± 1 | -26 ± 1 | loss of ethane |

Start: C=C/C(O)=C(\C)CC(S)C[SiH3]

| product | barrier (kcal/mol) | reaction energy (kcal/mol) | kind |
|---|---|---|---|
| C=C(CC(S)C[SiH3])/C(O)=C\C | 41 ± 1 | +4 ± 1 | [1,5] hydrogen shift |
| C[C@]1(C[C@@H](S)C[SiH3])CC=C1O | 46 ± 1 | +9 ± 1 | ring closure (ring of 4) |
| C/C=C(/O)[C@]1(C)C[C@]1(S)C[SiH3] | 73 ± 1 | +7 ± 1 |  |
| C=CC(O)=C(C)C.[SiH3]CC=S | 75 ± 1 | +21 ± 1 |  |
| C=C=C=C(C)CC(S)C[SiH3].O | 90 ± 1 | +36 ± 1 | loss of water |

Start: C[C@H]1[C@@H](S)[C@@H]1Cl

| product | barrier (kcal/mol) | reaction energy (kcal/mol) | kind |
|---|---|---|---|
| CCC(Cl)C=S | 58 ± 1 | -9 ± 1 |  |
| CC(C=S)CCl | 60 ± 1 | -9 ± 1 |  |
| C/C=C(/S)CCl | 71 ± 1 | -9 ± 1 |  |
| CC/C(S)=C/Cl | 71 ± 2 | -11 ± 1 |  |

Start: CCCCC(N)N=S

| product | barrier (kcal/mol) | reaction energy (kcal/mol) | kind |
|---|---|---|---|
| C=CCC.N/C=N\S | 31 ± 2 | +1 ± 2 |  |
| CCCC1C(N)[NH+]1[S-] | 43 ± 2 | +7 ± 2 |  |
| CCCC/C=N/SN | 45 ± 2 | -15 ± 2 | [1,3] shift of a group |
| CCCC/C(N)=N\S | 49 ± 2 | -26 ± 2 | [1,3] hydrogen shift |
| CCCCC1NN1S | 54 ± 2 | +20 ± 2 |  |

Start: C=C(NC(=O)CN)OC

| product | barrier (kcal/mol) | reaction energy (kcal/mol) | kind |
|---|---|---|---|
| C=C(/N=C(\[O-])CN)[OH+]C | 60 ± 1 | +58 ± 1 | [1,3] hydrogen shift |
| CO/C(C)=N\C(=O)CN | 65 ± 1 | 0 ± 1 | [1,3] hydrogen shift |
| C#COC.N=C(O)CN | 78 ± 1 | +60 ± 1 |  |
| C=C1NC(O)(CN)CO1 | 85 ± 1 | +5 ± 1 |  |
| C=C(N=C=O)OC.CN | 105 ± 1 | +21 ± 1 | loss of methylamine |